Computed reactions and their energies (gas phase, electronic energies; products apart; ±0.8 kcal/mol)

**CN[C@@H](O)N=C=C1OC[C@H]1C**

| product | reaction energy (kcal/mol) | kind |
|---|---|---|
| CC1COC1=C=NC=O.CN | 12 | loss of methylamine |
| CN[C@@H](O)/N=C1\C[C@@H](C)C1=O | -35 | [1,3] shift of a group |
| C/N=C/N=C=C1OCC1C.O | 12 | loss of water |